Calculated relative energies of isomers, kcal/mol (gas phase, no zero-point energy; best shapes found; machine-learned potential, ±0.6 kcal/mol)

| isomer | energy |
|---|---|
| CC(=O)N(C)C(C)O | 0.0 |
| C/N=C(\C)OC(C)O | 10.5 |
| C[C@@H]1O[C@](C)(O)N1C | 21.6 |
| C=C(O)N(C)C(C)O | 25.2 |